[R]C(O)=CC(=O)Cc1ccc(N)cc1 ([1,5] hydrogen shift): computed barriers for 5 substituents R (gas phase, no zero-point energy; lowest routes found; ±1.1 kcal/mol)

R = carboxymethyl: Nc1ccc(CC(=O)/C=C(\O)CC(=O)O)cc1 → Nc1ccc(C/C(O)=C/C(=O)CC(=O)O)cc1

| R | barrier (kcal/mol) | reaction energy (kcal/mol) |
|---|---|---|
| chloro | 1 | -8 |
| carboxymethyl | 4 | 0 |
| ethynyl | 4 | 0 |
| H | 4 | 0 |
| propargyl | 4 | -1 |